Calculated reactions (gas phase, no zero-point energy; products apart; machine-learned potential, ±0.02 eV)

CCC[CH:1]([Cl:2])[S:3][SiH3:4] → CCC[CH:1]=[S:3].[Cl:2][SiH3:4] (fragmentation): broken C1–Cl2, S3–Si4; formed Cl2–Si4; activation energy 1.71 eV; ΔE = 0.32 eV

CC[CH2:1][CH:2](S[SiH3])[Cl:3] → CC/[CH:1]=[CH:2]/S[SiH3].[ClH:3] (loss of hydrogen chloride): broken C1–H4, C2–Cl3; formed Cl3–H4; activation energy 2.14 eV; ΔE = 0.75 eV

C[CH2:1]CC(Cl)S[SiH3:2] → C[C@H:1]1C[C@@H](Cl)S[SiH2:2]1.[H:3][H:4] (loss of hydrogen): broken C1–H3, Si2–H4; formed C1–Si2, H3–H4; activation energy 3.28 eV; ΔE = 0.49 eV

C[CH2:1]CC(Cl)[S:2][SiH3:3] → C[C@@H:1](C[C@@H](Cl)[SH:2])[SiH3:3] (rearrangement): broken C1–H4, S2–Si3; formed C1–Si3, S2–H4; activation energy 3.36 eV; ΔE = 0.73 eV

C[CH2:1][CH2:2][CH:3](Cl)[S:4][SiH3] → C[CH2:1][CH:3](Cl)[CH2:2][S:4][SiH3] (rearrangement): broken C1–C2, C3–S4; formed C1–C3, C2–S4; activation energy 4.14 eV; ΔE = -0.10 eV